[1,4] hydrogen shift, calculated (gas phase, electronic energies; closed-shell steps only)

reaction energy in eV
- CB(O)C(S)C(=N)SS → CB(O)C(S)C(N)=S=S: -0.31 ± 0.03
- CN=C=C(O)CC(C)C → C[NH+]=C=C([O-])CC(C)C: +0.23 ± 0.03
- COC(=S)[S-] → [CH2-]OC(=S)S: +2.38 ± 0.02
- C=CC(N=C=O)OC(F)(F)F → C=C/C(=N\[C]O)OC(F)(F)F: +2.16 ± 0.03
- C=CC(CC)N=C=O → C=C/C(CC)=N\[C]O: +2.02 ± 0.02
- C=CC(CF)N=C=O → C=C/C(CF)=N\[C]O: +2.13 ± 0.02